Computed reactions, easiest found (electronic energies, gas phase; products apart; closed-shell steps only)

Start: B/C(C)=C\CC

| product | reaction energy (kJ/mol) | barrier (kJ/mol) | kind |
|---|---|---|---|
| CC1=CCCB1.[H][H] | +25 ± 2 | 119 ± 2 | loss of hydrogen |
| BCC/C=C/C | +17 ± 2 | 182 ± 2 |  |
| BC(C)C1CC1 | +56 ± 2 | 341 ± 9 |  |

* * *

Start: CCC(=N)/C(C)=C\N

| product | reaction energy (kJ/mol) | barrier (kJ/mol) | kind |
|---|---|---|---|
| CC/C(N)=C(\C)C=N | +2 ± 2 | 35 ± 2 | [1,5] hydrogen shift |
| CC.CC(=C=N)C=N | +142 ± 2 | 348 ± 2 | loss of ethane |
| C/C(C#N)=C/N.CC | +30 ± 2 | 424 ± 2 | loss of ethane |

* * *

Start: CC1=CCCC(C)(N)O1

| product | reaction energy (kJ/mol) | barrier (kJ/mol) | kind |
|---|---|---|---|
| CC(=N)CCCC(C)=O | +11 ± 3 | 157 ± 3 |  |
| C=C(C)N.C=CC(C)=O | +130 ± 3 | 187 ± 3 | retro-[4+2] cycloaddition |
| CC(=N)CC/C=C(/C)O | +35 ± 3 | 196 ± 3 |  |
| C=C=CCCC(C)(N)O | +143 ± 3 | 363 ± 3 |  |
| C[C@@H]1O[C@]2(C)CC[C@H]1N2 | +11 ± 3 | 373 ± 3 |  |

* * *

Start: CC(=O)NN(C)C(C)(O)C=N

| product | reaction energy (kJ/mol) | barrier (kJ/mol) | kind |
|---|---|---|---|
| CC(=O)N[NH+](C)C(C)(O)[C-]=N | +230 ± 3 | 262 ± 3 | [1,3] hydrogen shift |
| C=C(O)C=N.CNNC(C)=O | +74 ± 3 | 296 ± 3 |  |
| C=C(O)NN(C)C(C)(O)C=N | +111 ± 3 | 301 ± 3 | [1,3] hydrogen shift |
| C=NC(C)(O)C=N.CC(N)=O | -23 ± 3 | 341 ± 3 |  |
| C.CN(N=C=O)C(C)(O)C=N | +99 ± 3 | 365 ± 3 | loss of methane |

* * *

Start: C[C@@H]1C(Cl)=C(Cl)S[C@@H]1C

| product | reaction energy (kJ/mol) | barrier (kJ/mol) | kind |
|---|---|---|---|
| C=C[C@H](C)[C@@H](Cl)C(=S)Cl | +77 ± 3 | 288 ± 9 |  |
| CC/C(C)=C(/Cl)C(=S)Cl | +62 ± 3 | 288 ± 3 |  |
| C=CC(C)/C(Cl)=C(\S)Cl | +94 ± 3 | 307 ± 3 |  |
| C[C@H]1[C@H]2C[C@]1(Cl)[C@@H](Cl)S2 | +40 ± 3 | 332 ± 9 |  |
| C/C=C(\C)C(Cl)C(=S)Cl | +65 ± 3 | 340 ± 3 |  |

* * *

Start: CC#CC/C(C)=N/S

| product | reaction energy (kJ/mol) | barrier (kJ/mol) | kind |
|---|---|---|---|
| CC#CC/C(C)=[NH+]/[S-] | +7 ± 2 | 200 ± 2 | [1,2] hydrogen shift |
| CC#C/C=C(\C)NS | +9 ± 2 | 248 ± 2 | [1,3] hydrogen shift |
| C=C=C1CC1(C)NS | +118 ± 2 | 270 ± 2 |  |